Calculated reaction energies (gas phase, no zero-point energy; products apart; closed-shell steps only; from a machine-learned potential, ±0.6 kcal/mol)

CC[C:1](N)(C(F)=[O:4])[C:2](=O)[OH:3]>>CC/[C:1](N)=C(/F)[OH:4].O=[C:2]=[O:3]
broken C1–C2, O3–H5; formed O4–H5
ΔE = 14 kcal/mol

N[C:3](C(=O)F)(C(O)=[O:4])[CH2:2][CH3:1]>>N[C:3](C(=O)F)=C(O)[OH:4].[CH2:1]=[CH2:2]
broken C1–H5, C2–C3; formed O4–H5
ΔE = 34 kcal/mol

CC[C:1](C(=O)F)([NH2:2])[C:3](=O)[OH:4]>>CC[C:1](C(=O)F)=[NH:2].[O+]#[C-:3].[OH2:4]
broken C1–C3, N2–H5, C3–O4; formed O4–H5
ΔE = 30 kcal/mol

CC[C:1](N)(C(=O)F)[C:2](=O)[OH:3]>>CC[CH:1](N)C(=O)F.O=[C:2]=[O:3]
broken C1–C2, O3–H4; formed C1–H4
ΔE = -9 kcal/mol

CC[C:1](C(=O)F)([NH2:2])[C:3](=O)[OH:4]>>CC[C:1](C(=O)F)([C:3](=O)[NH2:2])[OH:4]
broken C1–N2, C3–O4; formed C1–O4, N2–C3
ΔE = -3 kcal/mol

CCn1ccc(=[O:1])[cH:2]c1>>CCN1C=CC([OH:1])=[C:2]=C1
broken C2–H3; formed O1–H3
ΔE = 41 kcal/mol

O=c1cc[n:2]([CH2:3][CH3:4])c[cH:1]1>>O=C1C=C[N:2]=C[CH2:1]1.[CH2:3]=[CH2:4]
broken N2–C3, C4–H5; formed C1–H5
ΔE = 41 kcal/mol

O=c1cc[n:1]([CH2:2][CH3:3])cc1>>O=c1cc[nH:1]cc1.[CH2:2]=[CH2:3]
broken N1–C2, C3–H4; formed N1–H4
ΔE = 23 kcal/mol

CC[n:2]1cc[c:1](=O)[cH:4][cH:3]1>>CC/[N:2]=C/C=[C:1]=O.[CH:3]#[CH:4]
broken C1–C4, N2–C3
ΔE = 78 kcal/mol

CN(CCO)[O:3][CH:1](C)[NH2:2]>>CN(CCO)[OH:3].C[CH:1]=[NH:2]
broken C1–O3, N2–H4; formed O3–H4
ΔE = 22 kcal/mol

CN(CCO)[O:3][CH:2](N)[CH3:1]>>CN(CCO)[OH:3].N[CH:2]=[CH2:1]
broken C1–H4, C2–O3; formed O3–H4
ΔE = 25 kcal/mol

CC(N)[O:1][N:2](C)[CH2:3][CH2:4]O>>CC(N)[O:1][CH2:3][N:2](C)[CH2:4]O
broken O1–N2, C3–C4; formed O1–C3, N2–C4
ΔE = -28 kcal/mol

CC(N)ON(C)[CH2:1][CH2:2][OH:3]>>CC(N)ON(C)[CH3:1].[CH2:2]=[O:3]
broken C1–C2, O3–H4; formed C1–H4
ΔE = 21 kcal/mol

C=[C:1]=C(ON)[CH:2](O)[O:3][CH2:4]Cl>>C=[CH:1]/C(ON)=[CH:2]/O.Cl[CH:4]=[O:3]
broken C2–O3, C4–H5; formed C1–H5
ΔE = -12 kcal/mol

NO[C:2](=C=[CH2:1])[CH:3](OCCl)[OH:4]>>ClCO[CH:3]=[O:4].NO[C:2]#C[CH3:1]
broken C2–C3, O4–H5; formed C1–H5
ΔE = 13 kcal/mol

C=C=C(ON)[CH:1]([OH:2])[O:3]CCl>>C=C=C(ON)[CH:1]=[O:2].ClC[OH:3]
broken C1–O3, O2–H4; formed O3–H4
ΔE = 12 kcal/mol

C[N:1]([CH:2]=O)[CH2:3]c1ccc(C#N)cc1>>C[N:1]=[C:2]=O.N#Cc1ccc([CH3:3])cc1
broken N1–C3, C2–H4; formed C3–H4
ΔE = 9 kcal/mol

C[C@@H]1SC[O:1][C@H:2]1[SH:3]>>CC(SC[OH:1])[CH:2]=[S:3]
broken O1–C2, S3–H4; formed O1–H4
ΔE = 10 kcal/mol

C[C@H:1]1SCO[C@@H:2]1[SH:3]>>C[C:1]1=[CH:2]OCS1.[SH2:3]
broken C1–H4, C2–S3; formed S3–H4
ΔE = 20 kcal/mol

C[C@H]1S[CH2:1][O:2][C@@H:3]1[SH:4]>>CC(S[CH2:1][SH:4])[CH:3]=[O:2]
broken C1–O2, C3–S4; formed C1–S4
ΔE = 3 kcal/mol

C[C@H:1]1[S:2]CO[C@@H:3]1S>>C/[CH:1]=[C:3](\S)OC[SH:2]
broken C1–S2, C3–H4; formed S2–H4
ΔE = 18 kcal/mol

C[C@H:1]1SCO[C@@H:2]1[SH:3]>>C[CH2:1]SCO[CH:2]=[S:3]
broken C1–C2, S3–H4; formed C1–H4
ΔE = 9 kcal/mol